Calculated reactions, lowest barriers found (gas phase, electronic energies; reactants and products apart; closed-shell steps only; machine-learned potential)

reaction, barrier, reaction energy (kcal/mol)
SC1=C=CCOO1>>C#CC(=O)S.C=O  1 ± 1  -63 ± 1
C=N/C(C)=C\C.CNC1=C(F)C1>>CC/C(C)=N\CCNC1=C(F)C1  53 ± 2  -26 ± 1
O=C/C(Cl)=C(\Cl)CBr>>ClC1=COC1(Cl)CBr  56 ± 1  25 ± 1
O=C/C(Cl)=C(\Cl)CBr>>O=C[C@]1(Cl)C[C@@]1(Cl)Br  61 ± 2  15 ± 1
O=C/C(Cl)=C(\Cl)CBr>>Br.C=C(Cl)C(Cl)=C=O  63 ± 1  22 ± 1
O=C/C(Cl)=C(\Cl)CBr>>O/C=C(Cl)\C(Cl)=C\Br  66 ± 1  8 ± 1
O=C/C(Cl)=C(\Cl)CBr>>Cl.O=CC(Cl)=C=CBr  77 ± 1  31 ± 1
CC(=O)CC(CO)S(C)(=O)=O>>C=S1(=O)OC(C)(O)CC1CO  51 ± 1  43 ± 1
CC(=O)CC(CO)S(C)(=O)=O>>CC1(O)CC(CO)=S(C)(=O)O1  55 ± 1  46 ± 1
CC(=O)CC(CO)S(C)(=O)=O>>C=S(=O)(O)C(CO)CC(C)=O  68 ± 1  48 ± 1
CC(=O)CC(CO)S(C)(=O)=O>>C=C(O)CC(CO)S(C)(=O)=O  75 ± 1  16 ± 1
CC(=O)CC(CO)S(C)(=O)=O>>C.CS(=O)(=O)C1COC(=O)C1  80 ± 1  -1 ± 1